Calculated reaction energies (electronic energies, gas phase; reactants and products apart; from a machine-learned potential, ±2 kJ/mol)

reactant: FC(F)(F)OC[CH:1]=[O:2].[ClH:3]
product: FC(F)(F)OC[CH:1]([OH:2])[Cl:3]
bonds: broken Cl3-H4; formed C1-Cl3, O2-H4
reaction energy: -55 kJ/mol

reactant: O=[CH:1]COC(F)(F)F.[ClH:2]
product: O=[C:1](COC(F)(F)F)[Cl:2].[H:3][H:4]
bonds: broken C1-H3, Cl2-H4; formed C1-Cl2, H3-H4
reaction energy: 36 kJ/mol

reactant: O=[CH:1][CH2:2]OC(F)(F)F.[ClH:3]
product: FC(F)(F)O[CH3:2].O=[CH:1][Cl:3]
bonds: broken C1-C2, Cl3-H4; formed C1-Cl3, C2-H4
reaction energy: -7 kJ/mol

* * *

reactant: C1CC1C[CH:1]=[O:2].[ClH:3]
product: C1CC1C[CH:1]([OH:2])[Cl:3]
bonds: broken Cl3-H4; formed C1-Cl3, O2-H4
reaction energy: -51 kJ/mol

reactant: O=CC[CH:1]1[CH2:2][CH2:3]1.[ClH:4]
product: O=CC[CH:1]=[CH2:3].[CH3:2][Cl:4]
bonds: broken C1-C2, C2-C3, Cl4-H5; formed C2-Cl4, C2-H5
reaction energy: 4 kJ/mol

* * *

reactant: C[C:1](=O)[Br:2].[ClH:3]
product: C[C:1](=O)[Cl:3].[BrH:2]
bonds: broken C1-Br2, Cl3-H4; formed C1-Cl3, Br2-H4
reaction energy: 5 kJ/mol

reactant: C[C:1](Br)=[O:2].[ClH:3]
product: C[C:1](Br)([OH:2])[Cl:3]
bonds: broken Cl3-H4; formed C1-Cl3, O2-H4
reaction energy: 2 kJ/mol

* * *

reactant: C=CC[C:1](C)=[O:2].[ClH:3]
product: C=CC[C:1](C)([OH:2])[Cl:3]
bonds: broken Cl3-H4; formed C1-Cl3, O2-H4
reaction energy: -46 kJ/mol

reactant: CC(=O)C[CH:1]=[CH2:2].[ClH:3]
product: CC(=O)C[CH:1]([CH3:2])[Cl:3]
bonds: broken Cl3-H4; formed C1-Cl3, C2-H4
reaction energy: -91 kJ/mol

reactant: CC(=O)C[CH:2]=[CH2:1].[ClH:3]
product: CC(=O)C[CH2:2][CH2:1][Cl:3]
bonds: broken Cl3-H4; formed C1-Cl3, C2-H4
reaction energy: -88 kJ/mol

reactant: C=C[CH2:2][C:1](C)=O.[ClH:3]
product: C=C[CH3:2].C[C:1](=O)[Cl:3]
bonds: broken C1-C2, Cl3-H4; formed C1-Cl3, C2-H4
reaction energy: -6 kJ/mol

reactant: C=CC[C:1](=O)[CH3:2].[ClH:3]
product: C=CC[C:1](=O)[Cl:3].[CH4:2]
bonds: broken C1-C2, Cl3-H4; formed C1-Cl3, C2-H4
reaction energy: -10 kJ/mol

* * *

reactant: C[P:3](C)[CH2:1]C=[O:2].[ClH:4]
product: C(=[CH2:1])[OH:2].C[P:3](C)[Cl:4]
bonds: broken C1-P3, Cl4-H5; formed O2-H5, P3-Cl4
reaction energy: -12 kJ/mol

* * *

reactant: FC(F)C[CH:1]=[O:2].[ClH:3]
product: FC(F)C[CH:1]([OH:2])[Cl:3]
bonds: broken Cl3-H4; formed C1-Cl3, O2-H4
reaction energy: -53 kJ/mol

reactant: O=[CH:1][CH2:2]C(F)F.[ClH:3]
product: FC(F)[CH3:2].O=[CH:1][Cl:3]
bonds: broken C1-C2, Cl3-H4; formed C1-Cl3, C2-H4
reaction energy: -10 kJ/mol

reactant: O=[CH:1]CC(F)F.[ClH:2]
product: O=[C:1](CC(F)F)[Cl:2].[H:3][H:4]
bonds: broken C1-H3, Cl2-H4; formed C1-Cl2, H3-H4
reaction energy: 33 kJ/mol